Lowest calculated barriers found (electronic energies, gas phase; products in contact; machine-learned potential)

reaction, barrier, reaction energy (kcal/mol)
CNC(C)=C=C=C=NOC >> C/[NH+]=C(\C)C#CC#N.C[O-]  15.6 ± 2.1  11.4 ± 2.1
CNC(C)=C=C=C=NOC >> C/N=C(\C)C#C/C=N\OC  40.0 ± 0.7  -20.3 ± 0.7
CNC(C)=C=C=C=NOC >> C/N=C(\C)C=C=C=NOC  46.0 ± 0.7  -11.2 ± 0.7
CNC(C)=C=C=C=NOC >> C[N-]C(C)=C=CC#[N+]OC  61.8 ± 0.7  41.7 ± 2.1
C/C=C(CF)/N=C(\C)Br >> C=C(Br)/N=C(\CC)CF  43.5 ± 0.6  3.9 ± 0.6
C/C=C1\OC1=C=C=C=O >> CC1C(=O)C1=C=C=C=O  16.3 ± 2.1  -23.6 ± 0.4
CB1CCC1F >> CB1CC(F)C1  28.6 ± 0.4  -6.2 ± 0.4
CB1CCC1F >> CBC1(F)CC1  37.1 ± 0.4  5.1 ± 0.4
CB1CCC1F >> C=BC(F)CC  56.8 ± 0.5  20.6 ± 0.4
CB1CCC1F >> CB(F)C1CC1  73.4 ± 0.4  -50.4 ± 0.4